Calculated barriers (gas phase, no zero-point energy; relative to separate molecules)

# C=C(/C=C\C)/N=C\F

| product | barrier (kcal/mol) |
|---|---|
| C=C/C=C(C)/N=C\F | 36.4 ± 0.6 |
| CC1C=C(/N=C\F)C1 | 44.9 ± 0.6 |
| C/C=C\C1=NC(F)C1 | 46.1 ± 0.6 |
| C=CC1C(=C)N1CF | 54.8 ± 0.6 |
| CC1=CC1(C)/N=C\F | 106.1 ± 0.6 |

---

# CC(=O)C(C)O.NCC=S

| product | barrier (kcal/mol) |
|---|---|
| C[C@H](O)[C@](C)(O)NCC=S | 26.8 ± 0.7 |
| C[C@H](O)[C@@](C)(O)NCC=S | 27.5 ± 0.7 |
| C=C(OSCCN)C(C)O | 40.7 ± 0.7 |
| CC(=O)C(C)OSCCN | 53.2 ± 0.7 |

---

# C=C1C=CC(O)=NC1

| product | barrier (kcal/mol) |
|---|---|
| C=C1C=CC(=O)NC1 | 35.1 ± 0.6 |
| C=C1C=NC(O)=CC1 | 55.9 ± 0.6 |
| C=C=C/C=C(/O)N=C | 56.5 ± 0.6 |
| OC1=N[C@H]2C[C@H]2C=C1 | 69.5 ± 2.1 |
| C=C1C=N[C@]2(O)C[C@H]12 | 75.4 ± 0.6 |
| OC1=NCC2=CC1C2 | 76.8 ± 0.7 |

---

# CC1(N)OCN1SN

| product | barrier (kcal/mol) |
|---|---|
| C=NSN.CC(N)=O | 27.9 ± 0.6 |
| C/C(N)=N/SN.C=O | 28.2 ± 0.6 |
| C/C(N)=N\SN.C=O | 33.2 ± 0.6 |